[R]CC(=O)OC with hydrogen fluoride: computed barriers for 11 substituents R (gas phase, electronic energies; reactants and products apart; lowest routes found; machine-learned potential, ±0.6 kcal/mol)

R = formyl: COC(=O)CC=O.F → CO.O=CCC(=O)F

barrier, reaction energy (kcal/mol)
R = dimethylamino, 34.8, 9.7
R = H, 37.1, 9.8
R = methyl, 37.8, 9.6
R = chloromethyl, 38.2, 10.8
R = formyl, 38.3, 11.6
R = fluoro, 38.4, 11.0
R = 2-hydroxyethyl, 38.7, 10.4
R = hydroxy, 39.1, 11.8
R = trifluoromethoxy, 40.2, 11.7
R = methylsulfinyl, 40.2, 12.6
R = cyanomethyl, 40.4, 11.5